[1,4] hydrogen shift: 10 computed examples (electronic energies, gas phase; closed-shell steps only)

(barrier, reaction energy; kcal/mol)
CO/C(=C\Cl)CCCl → C=[O+][C-](CCl)CCCl: 60.8 ± 0.6, 42.1 ± 0.6
C=C(Br)C(CC)N=C=O → C=C(Br)/C(CC)=N/[C]O: 96.5 ± 0.7, 50.3 ± 0.6
COC(=S)C(=O)P → COC(=[SH+])C([O-])=P: 35.7 ± 0.5, 32.0 ± 0.5
CC(C)P[C@@]1(F)CC=N[C@H]1N → CC(C)P[C@@]1(F)C=C[N-][C@H]1[NH3+]: 51.0 ± 0.8, 41.1 ± 0.8
CS/C(Cl)=C(S)\C=C\N → C/[S+]=C(Cl)/C([S-])=C/CN: 47.7 ± 2.1, 38.3 ± 2.1
CNSC#CC(F)C#N → C/N=[S+]/[C-]=C/C(F)C#N: 64.6 ± 0.6, 24.1 ± 0.6
N#CCC(=O)CO → N#C/C=C(/[O-])C[OH2+]: 52.7 ± 0.5, 49.3 ± 0.5
CSC(=C=O)C1=CC1C → C=[S+]/C(=C/[O-])C1=CC1C: 80.7 ± 2.1, 23.1 ± 0.8
S=C=C1NCS1 → [S-]/C=C1/[NH+]=CS1: 63.5 ± 0.5, -6.3 ± 0.4
C=CN(O)CC(C)=O → C/C=[N+](O)/C=C(/C)[O-]: 70.1 ± 0.6, 13.4 ± 0.6